Easiest reactions found, calculated (electronic energies, gas phase; products apart)

Start: C/C(=C/[SiH](C)C)N=N

| product | barrier (kcal/mol) | reaction energy (kcal/mol) |
|---|---|---|
| C/C(C=[Si](C)C)=N/N | 37.5 ± 0.6 | 12.2 ± 0.6 |
| CC1=NNC1[SiH](C)C | 43.4 ± 0.6 | 7.1 ± 0.6 |
| C=C(C)[SiH](C)C.N#N | 62.9 ± 0.7 | -46.8 ± 0.6 |
| CC1=C[Si](C)(C)N=N1.[H][H] | 65.4 ± 0.7 | 8.6 ± 0.6 |
| C.CC1=C[SiH](C)N=N1 | 71.4 ± 0.6 | 4.5 ± 0.6 |


Start: CO[C@@](N)(Cl)[C@@]1(N)CCCO1

| product | barrier (kcal/mol) | reaction energy (kcal/mol) |
|---|---|---|
| COC(=N)C1(N)CCCO1.Cl | 20.8 ± 0.8 | 8.5 ± 0.8 |
| COC(N)(Cl)C1=CCCO1.N | 83.5 ± 0.8 | 23.3 ± 0.8 |
| C=CC[C@@](N)(O)[C@](N)(Cl)OC | 85.8 ± 0.8 | 10.3 ± 0.8 |
| CCCOC(=N)C(N)(Cl)OC | 105.2 ± 0.8 | 8.8 ± 0.8 |


Start: COC1(O)CN(C)C1(C)C

| product | barrier (kcal/mol) | reaction energy (kcal/mol) |
|---|---|---|
| CN1CC(=O)C1(C)C.CO | 48.9 ± 0.7 | 11.6 ± 0.7 |
| C=NC.COC(O)=C(C)C | 61.6 ± 2.1 | 18.2 ± 0.7 |
| COC(=O)C(C)(C)N(C)C | 69.6 ± 0.7 | -21.9 ± 0.7 |
| COC1=CN(C)C1(C)C.O | 69.9 ± 0.7 | 23.4 ± 0.7 |
| COC(=O)CN(C)C(C)C | 70.8 ± 0.7 | -22.5 ± 0.7 |